Computed reactions, easiest found (gas phase, no zero-point energy; relative to separate molecules; machine-learned potential, ±4 kJ/mol)

Reactant: CC1(C#N)CC1.CSC1CC1=N
Product: CSC1C=C1NC(=N)C1(C)CC1
Reaction energy: 1 kJ/mol
Barrier: 194 kJ/mol

Reactant: CC1(C#N)CC1.CSC1CC1=N
Product: CSC1C/C1=N\C(=N)C1(C)CC1
Reaction energy: -36 kJ/mol
Barrier: 221 kJ/mol